Computed reactions, easiest found (electronic energies, gas phase; reactants and products apart; closed-shell steps only; machine-learned potential)

product, reaction energy, barrier (kcal/mol)

From NO.O=CC1=CC1
ONC(O)C1=CC1	-15 ± 1	30 ± 1
NO[C@@H]1C[C@H]1C=O	-44 ± 1	33 ± 1
NOC(O)C1=CC1	-12 ± 1	36 ± 1
From FCC1=CC2(CC2)C1
C=C(C=C1CC1)CF	-2 ± 1	42 ± 1
CCC1=CC(CF)=C1	+24 ± 1	70 ± 1
FCC12C=C(CC1)C2	+48 ± 1	81 ± 2
CCC1=C=C(CF)C1	+60 ± 2	90 ± 2
From CC(=O)NC1=CC1.Cl
CC(=O)N=C1CC1.Cl	-7 ± 1	11 ± 1
C.Cl.O=C=NC1=CC1	+17 ± 1	64 ± 1
From C=C/C=C\OC.CC(=O)CC1=CC1
CO[C@@H]1C=CC[C@@H]2C[C@@]21CC(C)=O	-68 ± 1	18 ± 1
C/C=C\[C@@H](OC)[C@H]1C=C1CC(C)=O	-22 ± 1	57 ± 1
From CCC1=NS[C@@H]2[C@@H](C)[C@H]12
CC=C=NS[C@H]1C[C@@H]1C	+34 ± 1	113 ± 1
From COO.NCC1=CC1
CO.[O-][NH2+]CC1=CC1	-3 ± 1	40 ± 1
COO[C@@H]1C[C@H]1CN	-42 ± 1	41 ± 1
CO.NCC1(O)C=C1	-62 ± 1	43 ± 2